Easiest reactions found, calculated (gas phase, no zero-point energy; relative to separate molecules; products apart, ions in contact; closed-shell steps only)

# C=C1C(C)CN1C

| product | reaction energy (kcal/mol) | barrier (kcal/mol) | kind |
|---|---|---|---|
| C/N=C1\CCC1C | -6.4 ± 0.5 | 54.5 ± 2.1 | [1,3] shift of a group |
| C=CC(C)/C=N/C | -6.5 ± 0.5 | 96.5 ± 0.8 |  |

---

# C=CC(C)[SiH2]CC

| product | reaction energy (kcal/mol) | barrier (kcal/mol) | kind |
|---|---|---|---|
| C/C=C\C[SiH2]CC | -2.6 ± 0.5 | 72.7 ± 0.5 |  |
| CC1CCCC[SiH2]1 | -18.7 ± 0.5 | 75.6 ± 0.6 |  |
| C=C.C=CC(C)[SiH3] | +33.2 ± 0.5 | 92.6 ± 0.5 | loss of ethylene |
| C[C@H]1CC[C@H](C)[SiH2]1 | -13.6 ± 0.5 | 100.4 ± 0.5 |  |
| C=C.C=C[SiH2]CC | +26.2 ± 0.5 | 117.3 ± 0.5 | loss of ethylene |

---

# C1=CNOC1.CN1NC1=S

| product | reaction energy (kcal/mol) | barrier (kcal/mol) | kind |
|---|---|---|---|
| C1=[NH+]OCC1.CN1N=C1[S-] | -1.0 ± 0.7 | 18.3 ± 0.7 | hydrogen transfer between molecules |
| CN1N[C@H]1S[C@@H]1C=NOC1 | -35.6 ± 0.7 | 24.4 ± 0.7 | addition |

---

# C=C(F)P(CC)C(C)=O

| product | reaction energy (kcal/mol) | barrier (kcal/mol) | kind |
|---|---|---|---|
| C=C.CC(=O)/P=C(/C)F | +31.0 ± 0.6 | 54.0 ± 0.6 | loss of ethylene |
| C=C.C=C(F)/P=C(\C)O | +40.0 ± 0.6 | 59.0 ± 0.6 | loss of ethylene |
| C=C(O)P(CC)C(=C)F | +10.9 ± 0.6 | 68.3 ± 0.6 | [1,3] hydrogen shift |

---

# C1=C2CNCN2N1.S=C1O[C@H]2N[C@@H]12

| product | reaction energy (kcal/mol) | barrier (kcal/mol) | kind |
|---|---|---|---|
| S=C1O[C@@H]2[C@H]1N2[C@H]1NN2CNC[C@H]12 | -34.5 ± 0.9 | 39.4 ± 0.9 | addition |

---

# CC1=NC12N=C2O

| product | reaction energy (kcal/mol) | barrier (kcal/mol) | kind |
|---|---|---|---|
| CC1=C=N1.N#CO | +20.7 ± 0.5 | 20.9 ± 0.5 | retro-[2+1] cycloaddition |
| CC1=NC/1=N/[C]O | +8.4 ± 0.5 | 26.3 ± 0.5 | ring opening |
| C=C1N=C1C(=N)O | -22.7 ± 0.5 | 39.5 ± 0.7 |  |
| CC1=NC12NC2=O | -9.7 ± 0.5 | 54.0 ± 0.5 | [1,3] hydrogen shift |